Easiest reactions found, calculated (gas phase, electronic energies; products apart; closed-shell steps only; machine-learned potential)

Reactions of CO/C=C/C(C)O
1. C=C/C=C/OC.O; reaction energy 11.4 ± 0.3 kcal/mol   barrier 67.2 ± 0.3 kcal/mol  (loss of water)
2. C=COC.CC=O; reaction energy 14.8 ± 0.3 kcal/mol   barrier 75.2 ± 0.3 kcal/mol  (loss of acetaldehyde)
3. COC[C@@H]1O[C@H]1C; reaction energy 14.8 ± 0.3 kcal/mol   barrier 78.2 ± 0.3 kcal/mol
4. C#CC(C)O.CO; reaction energy 34.8 ± 0.3 kcal/mol   barrier 81.5 ± 0.3 kcal/mol  (loss of methanol)
5. C.CO/C=C/C=O; reaction energy 6.3 ± 0.3 kcal/mol   barrier 87.7 ± 0.3 kcal/mol  (loss of methane)
Reactions of CN(CC(F)F)N=O
1. C/N=N/OCC(F)F; reaction energy 7.8 ± 0.6 kcal/mol   barrier 55.6 ± 0.6 kcal/mol  ([1,3] shift of a group)
2. C=NCC(F)F.N=O; reaction energy 33.7 ± 2.1 kcal/mol   barrier 59.9 ± 0.6 kcal/mol
3. C/N=C\C(F)F.N=O; reaction energy 38.4 ± 0.6 kcal/mol   barrier 64.4 ± 0.6 kcal/mol
4. CN(/C=C/F)N=O.F; reaction energy 22.1 ± 0.6 kcal/mol   barrier 73.8 ± 0.6 kcal/mol  (loss of hydrogen fluoride)
5. C=NC.O=NC(F)F; reaction energy 36.4 ± 0.6 kcal/mol   barrier 83.0 ± 0.6 kcal/mol
6. C/N=N\O.C=C(F)F; reaction energy 25.9 ± 0.6 kcal/mol   barrier 86.5 ± 0.6 kcal/mol
7. CN(N=O)C(F)CF; reaction energy 7.1 ± 0.6 kcal/mol   barrier 93.3 ± 0.6 kcal/mol
Reactions of ON1CCC(CF)C1
1. FCC1CC=NC1.O; reaction energy -26.5 ± 0.6 kcal/mol   barrier 57.5 ± 0.6 kcal/mol  (loss of water)
2. FCC1C=NCC1.O; reaction energy -25.1 ± 0.6 kcal/mol   barrier 58.1 ± 0.6 kcal/mol  (loss of water)
3. C=C1CCN(O)C1.F; reaction energy 12.4 ± 0.6 kcal/mol   barrier 64.8 ± 0.6 kcal/mol  (loss of hydrogen fluoride)
4. O[C@@H]1C[C@H](CF)CN1; reaction energy -34.6 ± 0.6 kcal/mol   barrier 83.8 ± 0.6 kcal/mol
5. CC(CF)CCN=O; reaction energy 15.7 ± 0.6 kcal/mol   barrier 103.8 ± 0.6 kcal/mol
6. CCC(CF)CN=O; reaction energy 16.3 ± 0.6 kcal/mol   barrier 104.9 ± 0.6 kcal/mol
Reactions of CC1=NC(=S)C(C(=O)C=O)C1
1. CC1=NC2=C(C1)C(=O)C(O)S2; reaction energy -9.6 ± 0.8 kcal/mol   barrier 35.9 ± 0.9 kcal/mol
2. CC1=NC2=C(C1)C(O)(C=O)S2; reaction energy 24.0 ± 0.8 kcal/mol   barrier 66.5 ± 0.8 kcal/mol
3. C[C@@]12C[C@H]3C(=O)[C@@H]1OSC3=N2; reaction energy 59.4 ± 0.8 kcal/mol   barrier 69.0 ± 0.8 kcal/mol
4. CC1=CC(C(=O)C=O)C(S)=N1; reaction energy 6.7 ± 0.8 kcal/mol   barrier 78.8 ± 0.8 kcal/mol  ([1,5] hydrogen shift)